Isomers, calculated energies in kcal/mol (electronic energies, gas phase; best shapes found; ±0.5 kcal/mol)

| isomer | energy |
|---|---|
| CC[Si@H](F)[C@H](C)N | 0.0 |
| CC[SiH2]C(C)(N)F | 44.9 |
| CC[SiH-]C(C)([NH3+])F | 103.2 |

---

| isomer | energy |
|---|---|
| CC(=O)OC(=O)C#COCl | 0.0 |
| O=C=C=C(OCl)OCC=O | 7.9 |
| O=CCOC(=O)C#COCl | 15.4 |
| O=C(C#COCl)OC1CO1 | 34.3 |

---

| isomer | energy |
|---|---|
| C[C@]1(N)CC[C@H](Cl)N1 | 0.0 |
| C[C@]1(N)C[CH-][C@H](Cl)[NH2+]1 | 71.2 |
| C[C@]1(N)[CH-]C[C@H](Cl)[NH2+]1 | 71.8 |

---

| isomer | energy |
|---|---|
| N=C1CSCO1 | 0.0 |
| C1=NCSCO1 | 7.1 |
| NC1=CSCO1 | 9.4 |
| C1=NCOCS1 | 11.0 |
| C1O[C@H]2N[C@H]2S1 | 27.1 |
| OCSC1C=N1 | 45.1 |
| SCOC1C=N1 | 50.0 |

---

| isomer | energy |
|---|---|
| C/C(F)=C(/[SiH3])C(=O)O | 0.0 |
| C=C(F)C([SiH3])C(=O)O | 6.3 |
| O=C(O)[C@]1([SiH3])C[C@H]1F | 12.5 |
| C=C(F)C([SiH3])=C(O)O | 21.0 |

---

| isomer | energy |
|---|---|
| N#CC1[BH2-][NH2+]1 | 0.0 |
| [BH3-]/[NH+]=C/C#N | 15.4 |
| [BH3-]/N=C/C#[NH+] | 71.8 |